Calculated relative energies of isomers, kcal/mol (gas phase, electronic energies; best shapes found; machine-learned potential, ±0.6 kcal/mol)

isomer,energy
C=C(C)[C@H](C)C[C@@H](C)F,0.0
C/C(=C\C(C)F)C(C)C,1.4
C[C@@H](F)C[C@@]1(C)C[C@@H]1C,7.0

isomer,energy
C=N/C=C1\C=CNCC1,0.0
C=NCC1=CC=NCC1,6.2
C=NCC1=C=CNCC1,47.9
C=NCC1C#CCCN1,60.4

isomer,energy
CC(=O)OCC#CO,0.0
O=C=CCOC1CO1,12.9
C=C=C(O)OCC=O,16.3
O=CCOCC#CO,28.9
OC#CCOC1CO1,44.7

isomer,energy
[O-][N+]1=CC(F)OCO1,0.0
O=C/C=[N+](/[O-])OCF,2.6
O=NO/C=C\OCF,2.6
O=[N+]([O-])/C=C\OCF,3.2
[O-][N+]1=CC(OCF)O1,16.8
[O-][N+](O)=C=COCF,40.2